Isomers by computed energy, eV (gas phase, no zero-point energy; best shapes found; machine-learned potential, ±0.03 eV)

isomer,energy
C=C(/C(F)=C\C)C(C)(C)C,0.00
C=C/C(F)=C(\C)C(C)(C)C,0.04
CC=C=C(CF)C(C)(C)C,0.54

isomer,energy
CC(=S)NCC1=NCC1,0.00
C/C(S)=N\C=C1/CCN1,0.53
C/C(S)=N\CC1=NCC1,0.54

isomer,energy
C=C(N)C1(C)CC1,0.00
C=C1CCC1(C)N,0.07
CC1(N)CC12CC2,0.82
CC1([NH3+])[CH-]C12CC2,3.83

isomer,energy
C=C(Cl)[C@]1(CC)C=N[C@H](Cl)O1,0.00
C=C(Cl)C(/N=C\Cl)C(=O)CC,0.17
C=C(Cl)C(/C=N\C(O)Cl)=C\C,0.61
C=C(Cl)[C@@]1(CC)O[C@H]1/N=C/Cl,0.98
[C-]#[N+][C@H](Cl)O[C@H](CC)C(=C)Cl,1.21